Loss of hydrogen chloride, calculated barrier and reaction energy (gas phase, no zero-point energy; products apart; closed-shell steps only; from a machine-learned potential)

barrier, reaction energy in kcal/mol
- ClC[SiH2]Cl → C=[SiH]Cl.Cl: 81.6 ± 2.0, 37.4 ± 0.3
- CC1(C)[C@@H](Cl)[C@H]1O → CC(C)=CC=O.Cl: 33.9 ± 0.6, -5.3 ± 0.5
- C=C(Cl)C(C)Br → C#CC(C)Br.Cl: 76.2 ± 0.4, 32.6 ± 0.4
- C=C(C)C(Cl)(Br)C#CC → C=C=C=C(Br)C(=C)C.Cl: 49.8 ± 0.7, 17.3 ± 0.6
- CC(=C=O)C(C)(C)CC(O)Cl → CC(=C=O)C(C)(C)CC=O.Cl: 33.2 ± 0.8, 11.3 ± 0.8
- CN(C)[C@H]1CC[C@@H](Cl)C1 → CN(C)C1CC=CC1.Cl: 56.3 ± 0.6, 17.7 ± 0.6
- N#COC1(Cl)CCS1 → Cl.N#COC1=CCS1: 47.7 ± 0.6, 21.4 ± 0.6
- C[C@]1(Cl)C[C@H](N)CO1 → CC1=CC(N)CO1.Cl: 28.6 ± 0.6, 18.1 ± 0.6
- C[C@@H]1[C@@H](Cl)CC=C[C@H]1O → C[C@@H]1C=CC=C[C@H]1O.Cl: 50.4 ± 0.6, 17.3 ± 0.6
- ClCC1CCCC1 → C1C[C@@H]2C[C@H]1C2.Cl: 83.4 ± 0.6, 28.0 ± 0.5
- CC[Si@H]1C=C(C)[C@H](Cl)C1 → CC[SiH]1C=CC(C)=C1.Cl: 47.2 ± 0.6, 18.3 ± 0.6
- CN1CC(=N)C(Cl)O1 → C/N=C/C(=N)C=O.Cl: 71.1 ± 0.6, -19.9 ± 0.6
- ClCC1CCCC1 → C=C1CCCC1.Cl: 60.4 ± 0.5, 17.3 ± 0.5
- C=C[C@H](C)P(C)[C@@H](Cl)[C@H](C)Cl → C=C[C@H](C)P(C)[C@@H](Cl)C=C.Cl: 61.4 ± 0.8, 19.8 ± 0.8
- CN[C@H](Cl)[C@](O)(Cl)C1=CN1 → CNC(Cl)/C(O)=C1C=N/1.Cl: 22.0 ± 0.7, -0.2 ± 0.7